Computed barriers for different R in [R]C1COCO1 (loss of formaldehyde) (gas phase, electronic energies; products apart; closed-shell steps only; lowest routes found; machine-learned potential)

R = methyl: CC1COCO1 → C=O.CC1CO1

barrier, reaction energy (kcal/mol)
dimethylamino: 47.2 ± 0.6, 37.9 ± 0.6
methyl: 80.4 ± 0.3, 35.9 ± 0.2
trifluoromethoxy: 87.6 ± 0.7, 39.9 ± 0.7
cyano: 89.0 ± 0.5, 36.3 ± 0.5
fluoro: 94.4 ± 0.4, 40.5 ± 0.4